Computed reactions and their energies (gas phase, no zero-point energy; relative to separate molecules; products apart, ions in contact; closed-shell steps only)

reactant: C=C1[C@H](C)[C@H]2[C@@H](N)[C@@]12C
product: CC1=C(C)[C@H](C=N)[C@H]1C
reaction energy: -0.65 ± 0.03 eV


reactant: CC(CS)N1CC1(C)C
product: C=C(C)CNC(C)CS
reaction energy: -0.31 ± 0.03 eV

reactant: CC(CS)N1CC1(C)C
product: C[C@H]1[C@H](S)N1C(C)(C)C
reaction energy: 0.10 ± 0.03 eV

reactant: CC(CS)N1CC1(C)C
product: CC(C)CN1[C@H](C)[C@H]1S
reaction energy: 0.07 ± 0.03 eV

reactant: CC(CS)N1CC1(C)C
product: C=S.CCN1CC1(C)C
reaction energy: 1.29 ± 0.03 eV

reactant: CC(CS)N1CC1(C)C
product: C=C(C)N(C)C(C)CS
reaction energy: -0.20 ± 0.03 eV


reactant: C=C(C)/C=C/SNC#CO
product: C=C(C)C(C=S)C(O)=C=N
reaction energy: -1.05 ± 0.03 eV

reactant: C=C(C)/C=C/SNC#CO
product: C=C(C)C=C=S.N=C=CO
reaction energy: -0.10 ± 0.03 eV

reactant: C=C(C)/C=C/SNC#CO
product: C=C(C)/C=C/[S-].N=C=C=[OH+]
reaction energy: 1.59 ± 0.09 eV

reactant: C=C(C)/C=C/SNC#CO
product: CC1=CC(SNC#CO)C1
reaction energy: 0.41 ± 0.03 eV

reactant: C=C(C)/C=C/SNC#CO
product: C=C(C)C1CSNC1=C=O
reaction energy: -1.82 ± 0.03 eV

reactant: C=C(C)/C=C/SNC#CO
product: C=C(C)/C=C/S.N=C=C=O
reaction energy: 0.01 ± 0.03 eV

reactant: C=C(C)/C=C/SNC#CO
product: C=C(C)/C=C/S/N=C\[C]O
reaction energy: 0.50 ± 0.03 eV


reactant: C/N=N/C(C)=C=O
product: CC1=NN(C)C1=O
reaction energy: -0.21 ± 0.02 eV

reactant: C/N=N/C(C)=C=O
product: C=NNC(C)=C=O
reaction energy: 0.38 ± 0.02 eV

reactant: C/N=N/C(C)=C=O
product: C=C(C=O)/N=N/C
reaction energy: 0.10 ± 0.02 eV

reactant: C/N=N/C(C)=C=O
product: CN(C)N=C=C=O
reaction energy: 0.86 ± 0.02 eV

reactant: C/N=N/C(C)=C=O
product: C/N=N/C1=C(O)C1
reaction energy: 1.93 ± 0.02 eV


reactant: NC([O-])(F)COC(F)(F)F
product: F.N=C([O-])COC(F)(F)F
reaction energy: -0.82 ± 0.03 eV

reactant: NC([O-])(F)COC(F)(F)F
product: COC(F)(F)F.N=C([O-])F
reaction energy: -0.25 ± 0.03 eV

reactant: NC([O-])(F)COC(F)(F)F
product: N.[O-]/C(F)=C/OC(F)(F)F
reaction energy: 0.28 ± 0.03 eV

reactant: NC([O-])(F)COC(F)(F)F
product: F.NC(F)(F)O/C=C(/[O-])F
reaction energy: -0.06 ± 0.03 eV


reactant: C=C/C(=C(\N)Br)C1NC1=C
product: C=CC1=CC(=N)CC1(N)Br
reaction energy: -2.25 ± 0.03 eV

reactant: C=C/C(=C(\N)Br)C1NC1=C
product: C=C/N=C/C(C=C)=C(/N)Br
reaction energy: -1.10 ± 0.03 eV


reactant: CNN(C)C(N)(S)CO
product: CNN(C)C([NH3+])([S-])CO
reaction energy: 0.53 ± 0.03 eV

reactant: CNN(C)C(N)(S)CO
product: CNNC.NC(=S)CO
reaction energy: 0.22 ± 0.03 eV


reactant: C[C@H](O)[C@@](C)([SiH3])CCl
product: C/C=C(\C)CCl.O[SiH3]
reaction energy: -0.51 ± 0.02 eV

reactant: C[C@H](O)[C@@](C)([SiH3])CCl
product: C=C(C)C(C)O.[SiH3]Cl
reaction energy: -0.41 ± 0.02 eV

reactant: C[C@H](O)[C@@](C)([SiH3])CCl
product: C=CC(C)([SiH3])CCl.O
reaction energy: 0.60 ± 0.02 eV


reactant: C=C[C@H](Cl)[C@H](N)SN
product: C/C=C\Cl.N=CSN
reaction energy: 0.61 ± 0.02 eV

reactant: C=C[C@H](Cl)[C@H](N)SN
product: C=C/C(Cl)=C\N.NS
reaction energy: 0.85 ± 0.02 eV

reactant: C=C[C@H](Cl)[C@H](N)SN
product: C=C=CC(N)SN.Cl
reaction energy: 1.20 ± 0.02 eV


reactant: C[C@]12CCN1[C@@H]2CCl
product: C=NC(CCl)C(=C)C
reaction energy: -0.60 ± 0.02 eV

reactant: C[C@]12CCN1[C@@H]2CCl
product: C=C1CCNC1CCl
reaction energy: -1.15 ± 0.02 eV

reactant: C[C@]12CCN1[C@@H]2CCl
product: CC1(/C=C\Cl)CCN1
reaction energy: -0.29 ± 0.02 eV


reactant: O=C1N=CCO1.O=C=CSC=S
product: O=C=CSC([S-])[N+]1=CCOC1=O
reaction energy: 0.42 ± 0.04 eV

reactant: O=C1N=CCO1.O=C=CSC=S
product: O=CC(SC=S)n1ccoc1=O
reaction energy: -1.04 ± 0.04 eV


reactant: N=C/C(O)=C\S
product: [NH2+]=C/C([O-])=C\S
reaction energy: 0.77 ± 0.02 eV

reactant: N=C/C(O)=C\S
product: N/C=C(/O)C=S
reaction energy: -0.06 ± 0.02 eV

reactant: N=C/C(O)=C\S
product: OC1(C=S)CN1
reaction energy: 0.84 ± 0.02 eV

reactant: N=C/C(O)=C\S
product: N/C=C(\O)C=S
reaction energy: -0.41 ± 0.02 eV

reactant: N=C/C(O)=C\S
product: OC1=CNC1S
reaction energy: 1.15 ± 0.02 eV